Isomers by computed energy, kcal/mol (electronic energies, gas phase; best shapes found; from a machine-learned potential, ±0.3 kcal/mol)

CC(=O)C1C=CC=C1O < C#CCC(=O)/C=C(/C)O < C#CC/C(O)=C/C(C)=O
0.0, 19.6, 19.8

COc1c[nH]oc1=O < N=C[C@]12OC[C@@]1(O)O2 < [O-]/[NH+]=C\C1=C(O)CO1 < OC12COC1=CNO2
0.0, 16.1, 34.4, 51.5

CO[C@@]12C=CC[C@@H]1O2 < COC1=CC[C@H]2O[C@@H]12 < COC1=C[C@H]2C[C@@H]1O2
0.0, 1.3, 23.5

CC(C)C1C=CC=C1 < CC(C)/C=C1/C=CC1 < CC(C)=CC1C=CC1 < CC(C)[C@H]1[C@H]2C=C[C@H]21 < CC(C)CC1=CC=C1
0.0, 26.4, 27.2, 45.8, 61.0